Lowest calculated barriers found (gas phase, no zero-point energy; relative to separate molecules; products apart, ions in contact; closed-shell steps only; from a machine-learned potential)

CC[C@@H](C)[C@@](C)(F)[C@H](N)O
- CC[C@@H](C)[C@@](C)(F)C=O.N: Ea = 168 ± 3 kJ/mol; energy change 47 ± 3 kJ/mol  (loss of ammonia)
- CC[C@@H](C)[C@@](C)(F)C=N.O: Ea = 261 ± 3 kJ/mol; energy change 59 ± 3 kJ/mol  (loss of water)
C=Nc1cnoc1.NC(O)Cl
- C=[NH+]c1cnoc1.NC=O.[Cl-]: Ea = -14 ± 3 kJ/mol; energy change -73 ± 3 kJ/mol  (loss of chloride)
- C/N=C1/C=NO[C@@H]1N[C@H](O)Cl: Ea = 204 ± 4 kJ/mol; energy change -25 ± 3 kJ/mol  (addition)
- C=N[C@@]1(O[C@@H](N)Cl)C=NOC1: Ea = 266 ± 3 kJ/mol; energy change 16 ± 3 kJ/mol  (addition)
CB1CC=CC1.O=C1CC=CO1
- CB1C=C[C@@H]([C@H]2CCC(=O)O2)C1: Ea = 124 ± 4 kJ/mol; energy change -137 ± 4 kJ/mol  (addition)
- CB1C=C[C@@H]([C@@H]2COC(=O)C2)C1: Ea = 127 ± 4 kJ/mol; energy change -123 ± 4 kJ/mol  (addition)
- CB1C=C[C@@H]([C@@]2(O)CC=CO2)C1: Ea = 133 ± 4 kJ/mol; energy change -45 ± 4 kJ/mol  (addition)
- CB1CC[C@@H]([C@@H]2C=CC(=O)O2)C1: Ea = 134 ± 4 kJ/mol; energy change -123 ± 4 kJ/mol  (addition)
- CB1CCC(Oc2ccco2)C1: Ea = 146 ± 4 kJ/mol; energy change -25 ± 4 kJ/mol  (addition)
- C[B-]1(/[O+]=C/CC=C=O)CC=CC1: Ea = 228 ± 4 kJ/mol; energy change 60 ± 4 kJ/mol
CCC(C)(O)C#CCF
- C=C.CC(O)=C=CCF: Ea = 252 ± 3 kJ/mol; energy change 103 ± 3 kJ/mol  (loss of ethylene)
- CCC(C)=C=C(O)CF: Ea = 259 ± 3 kJ/mol; energy change -13 ± 3 kJ/mol  ([1,3] shift of a group)
- CCC(C)=C=C=CF.O: Ea = 298 ± 3 kJ/mol; energy change 81 ± 3 kJ/mol  (loss of water)
- C#CCF.CCC(C)=O: Ea = 320 ± 3 kJ/mol; energy change 51 ± 3 kJ/mol
- CCC1(C)O/C1=C/CF: Ea = 331 ± 3 kJ/mol; energy change -2 ± 3 kJ/mol
- CC.CC(=O)C#CCF: Ea = 380 ± 3 kJ/mol; energy change 50 ± 3 kJ/mol  (loss of ethane)
- C.CCC(=O)C#CCF: Ea = 382 ± 3 kJ/mol; energy change 39 ± 3 kJ/mol  (loss of methane)
N#CN1NC(=O)S1.OC=C=C1CO1
- O=C1NC(O)/C(=C2\CO2)N=C=NS1: Ea = 180 ± 9 kJ/mol; energy change -264 ± 4 kJ/mol
C1=NC1c1cccs1
- N#CCc1cccs1: Ea = 148 ± 9 kJ/mol; energy change -171 ± 2 kJ/mol
- N=C=Cc1cccs1: Ea = 182 ± 2 kJ/mol; energy change -77 ± 2 kJ/mol
- [NH-]C=C=C1C=CC=[S+]1: Ea = 236 ± 2 kJ/mol; energy change 137 ± 9 kJ/mol
- C1=CC2N=CC=C1S2: Ea = 344 ± 3 kJ/mol; energy change 166 ± 2 kJ/mol  ([1,5] shift of a group)
- C1=NC2C3=C[CH-]C1[S+]32: Ea = 400 ± 2 kJ/mol; energy change 184 ± 2 kJ/mol
CNC#CN(C)N=C=C(C)C
- CN=C=C(NC)C(C)(C)C#N: Ea = 27 ± 3 kJ/mol; energy change -270 ± 3 kJ/mol  ([3,3] sigmatropic shift)
- CN=C=C(N=C=C(C)C)NC: Ea = 74 ± 3 kJ/mol; energy change -139 ± 3 kJ/mol  ([1,3] shift of a group)
CC[C@@]1(O)PNC[C@@H]1CN
- CCC1=PNCC1CN.O: Ea = 251 ± 3 kJ/mol; energy change 28 ± 3 kJ/mol  (loss of water)
- C/C=C1/PNCC1CN.O: Ea = 310 ± 3 kJ/mol; energy change 53 ± 3 kJ/mol  (loss of water)
- C=C(CN)C(O)(CC)PN: Ea = 320 ± 3 kJ/mol; energy change 47 ± 3 kJ/mol
- CC.NCC1CNPC1=O: Ea = 378 ± 3 kJ/mol; energy change 48 ± 3 kJ/mol  (loss of ethane)
C=CCC(=C)O.C[C@@]1(N)N[C@H]1F
- C=CCC(C)=O.CC1(N)C=N1.F: Ea = 144 ± 4 kJ/mol; energy change 40 ± 4 kJ/mol  (loss of hydrogen fluoride)
N=NC1CNC1.NOC(F)C=O
- N=NC1CN([C@@H](O)[C@H](F)ON)C1: Ea = 101 ± 4 kJ/mol; energy change -89 ± 4 kJ/mol  (addition)
- NOC(F)CONN=C1CNC1: Ea = 206 ± 4 kJ/mol; energy change 70 ± 4 kJ/mol  (addition)
CN1C=CCC=C1Br
- C[NH+]1C=C[CH-]C=C1Br: Ea = 229 ± 2 kJ/mol; energy change 166 ± 2 kJ/mol  (hydrogen shift)
- C#CBr.C=C/C=N/C: Ea = 359 ± 2 kJ/mol; energy change 249 ± 2 kJ/mol  (retro-[4+2] cycloaddition)
OCC1C=N1
- [C-]#[N+]CCO: Ea = 180 ± 2 kJ/mol; energy change -90 ± 2 kJ/mol
- N#CCCO: Ea = 196 ± 8 kJ/mol; energy change -185 ± 1 kJ/mol
- C1=NC1.C=O: Ea = 243 ± 1 kJ/mol; energy change 90 ± 2 kJ/mol  (loss of formaldehyde)
- C1O[C@@H]2N[C@H]12: Ea = 245 ± 2 kJ/mol; energy change 25 ± 1 kJ/mol
- C1=CN1.C=O: Ea = 248 ± 1 kJ/mol; energy change 230 ± 2 kJ/mol  (loss of formaldehyde)
- C1=NCCO1: Ea = 351 ± 2 kJ/mol; energy change -166 ± 2 kJ/mol